Loss of hydrogen bromide: 6 computed examples (gas phase, no zero-point energy; products apart; closed-shell steps only; machine-learned potential, ±3 kJ/mol)

(reaction energy, barrier; kJ/mol)
C=CC(OC)/C(C)=C(/O)Br → Br.C=CC(OC)C(C)=C=O: +49, 177
CSC[C@H](Br)[C@@H](N)CN → Br.CS/C=C/C(N)CN: +91, 219
C[C@]1(CN)NC[C@@]1(F)Br → Br.CC1(CN)NC=C1F: +118, 224
N/C(CBr)=C(\S)OCF → Br.C=C(N)C(=S)OCF: +31, 162
C=C(O)OC(N)Br → Br.C=C(O)OC=N: +61, 93
C=C(O)[C@](O)(CCN)[C@H](C)Br → Br.C=CC(O)(CCN)C(C)=O: +40, 253